Computed barriers for different R in [R]CC#N with furan (addition) (gas phase, no zero-point energy; relative to separate molecules; lowest routes found; machine-learned potential, ±0.8 kcal/mol)

R = acetyl: CC(=O)CC#N.c1ccoc1 → CC(=O)C=C=NC1C=COC1

| R | barrier (kcal/mol) | reaction energy (kcal/mol) |
|---|---|---|
| acetyl | 42 | 17 |
| vinyl | 47 | 21 |
| chloro | 49 | 24 |
| cyclobutyl | 51 | 26 |
| acetoxy | 52 | 27 |
| methyl | 52 | 26 |